Calculated reactions, lowest barriers found (gas phase, electronic energies; products apart; ±0.7 kcal/mol)

reactant: CCN(C)SCl
product: C/C=[N+](\C)[S-].Cl
barrier: 42 kcal/mol
reaction energy: 23 kcal/mol

* * *

reactant: CCC[C@H](C)C[C@@](C)(F)OC
product: CCCC(C)/C=C(/C)OC.F
barrier: 49 kcal/mol
reaction energy: 21 kcal/mol

reactant: CCC[C@H](C)C[C@@](C)(F)OC
product: C=C(F)CC(C)CCC.CO
barrier: 76 kcal/mol
reaction energy: 25 kcal/mol

reactant: CCC[C@H](C)C[C@@](C)(F)OC
product: C=CCCC.COC(C)(C)F
barrier: 112 kcal/mol
reaction energy: 22 kcal/mol

* * *

reactant: CCOCB(O)CC=O
product: C=COB(O)COCC
barrier: 26 kcal/mol
reaction energy: -19 kcal/mol

reactant: CCOCB(O)CC=O
product: CCOCB(O)/C=C\O
barrier: 57 kcal/mol
reaction energy: -1 kcal/mol

reactant: CCOCB(O)CC=O
product: CCO[C@H]1B(O)C[C@@H]1O
barrier: 65 kcal/mol
reaction energy: 18 kcal/mol

reactant: CCOCB(O)CC=O
product: C=C.O=CCB(O)CO
barrier: 71 kcal/mol
reaction energy: 19 kcal/mol

reactant: CCOCB(O)CC=O
product: COCCB(O)CC=O
barrier: 72 kcal/mol
reaction energy: 1 kcal/mol

* * *

reactant: C[C@H]1CC[C@]1(C=O)N(C)N
product: C[C@H]1CC[C@H]([O-])/C1=[N+](\C)N
barrier: 32 kcal/mol
reaction energy: 18 kcal/mol

reactant: C[C@H]1CC[C@]1(C=O)N(C)N
product: C=NN.CC1CC/C1=C\O
barrier: 55 kcal/mol
reaction energy: 21 kcal/mol

reactant: C[C@H]1CC[C@]1(C=O)N(C)N
product: C=N[C@@]1(C=O)CC[C@@H]1C.N
barrier: 74 kcal/mol
reaction energy: -10 kcal/mol